Calculated reactions, lowest barriers found (electronic energies, gas phase; products apart; closed-shell steps only)

**CC([SiH3])ON**
* CC=O.N[SiH3], Ea = 41.3 ± 0.4 kcal/mol   reaction energy -47.6 ± 0.3 kcal/mol
* C=CO[SiH3].N, Ea = 42.6 ± 2.0 kcal/mol   reaction energy -48.4 ± 0.3 kcal/mol
* C=C[SiH3].NO, Ea = 61.6 ± 0.3 kcal/mol   reaction energy 14.5 ± 0.3 kcal/mol
* CC=[SiH2].NO, Ea = 67.3 ± 0.4 kcal/mol   reaction energy 32.4 ± 0.3 kcal/mol